Computed reactions, easiest found (gas phase, no zero-point energy; relative to separate molecules; ±4 kJ/mol)

**F.O=C/C=C\B(O)O**

| product | barrier (kJ/mol) | reaction energy (kJ/mol) |
|---|---|---|
| OB(O)/C=C\C(O)F | 146 | -42 |
| O=CCC(F)B(O)O | 197 | -34 |

---

**F.O=C/C=C\c1ccc(F)cc1**

| product | barrier (kJ/mol) | reaction energy (kJ/mol) |
|---|---|---|
| O/C=C\C(F)c1ccc(F)cc1 | 99 | -17 |
| O=CCC(F)c1ccc(F)cc1 | 198 | -45 |
| O=C/C=C\[C@@H]1C=CC(F)=C[C@H]1F | 269 | 99 |
| O=CC(CF)c1ccc(F)cc1 | 319 | -35 |